Calculated reaction path (gas phase, no zero-point energy; machine-learned potential, ±0.6 kcal/mol)

OC1=C(Br)OCOC1 → C=C(O)C(=O)Br.C=O (retro-[4+2] cycloaddition)

Reactant (Å):
O -0.081 2.109 -0.530
C -0.196 0.785 -0.256
C -0.541 -0.171 -1.120
Br -0.972 0.205 -2.907
O -0.572 -1.494 -0.800
C 0.240 -1.727 0.339
O -0.152 -0.937 1.415
C 0.113 0.434 1.166
H -0.262 2.245 -1.467
H 0.089 -2.763 0.616
H 1.280 -1.519 0.065
H 1.157 0.680 1.388
H -0.525 1.004 1.838

Transition state (Å), 35.5 kcal/mol above it:
O 0.394 2.040 -0.610
C -0.245 0.931 -0.148
C -0.820 -0.051 -0.938
Br -0.822 0.258 -2.850
O -1.116 -1.189 -0.499
C 0.519 -1.747 0.346
O 0.636 -1.059 1.400
C -0.154 0.592 1.210
H 0.441 1.981 -1.573
H 0.221 -2.787 0.448
H 1.080 -1.473 -0.550
H 0.466 1.209 1.845
H -1.023 0.147 1.664

Product (Å), at 2.0 kcal/mol:
O -0.127 2.650 -0.853
C -0.133 1.395 -0.359
C -0.391 0.243 -1.262
Br -0.719 0.779 -3.141
O -0.421 -0.904 -0.980
C 0.307 -2.801 1.060
O 0.592 -2.110 2.007
C 0.087 1.144 0.937
H -0.317 2.624 -1.799
H -0.723 -3.139 0.880
H 1.066 -3.124 0.332
H 0.271 1.962 1.615
H 0.084 0.132 1.307

Bond lengths, start to saddle to product (Å; atoms in order): O5-C6 1.42, 1.92, 2.88; O7-C8 1.42, 1.84, 3.46